Computed activation energies (electronic energies, gas phase; relative to separate molecules; ±1 kcal/mol)

**B.c1ccc(Oc2ccccc2)cc1**

| product | barrier (kcal/mol) |
|---|---|
| B[C@H]1C=C[C@H](Oc2ccccc2)C=C1 | 31.6 |
| BC1C=CCC=C1Oc1ccccc1 | 34.6 |
| BC1(Oc2ccccc2)C=CCC=C1 | 43.6 |